Computed reactions, easiest found (electronic energies, gas phase; relative to the pair in contact; products in contact; machine-learned potential, ±0.7 kcal/mol)

From CC#[O+].CCC[Si](C)(C)Cl
  CCC[Si](C)(C)/[O+]=C(/C)Cl   barrier 13 kcal/mol, ΔE = -10 kcal/mol
  CCC/C(C)=[O+]\[Si](C)(C)Cl   barrier 23 kcal/mol, ΔE = -46 kcal/mol
  CCC[Si](C)(Cl)[O+]=C(C)C   barrier 28 kcal/mol, ΔE = -42 kcal/mol
  C/C=[O+]/[Si](Cl)(CC)CCC   barrier 54 kcal/mol, ΔE = -30 kcal/mol
  C.C[Si](C)(Cl)CCCC#[O+]   barrier 69 kcal/mol, ΔE = 0 kcal/mol

* * *

From CC#[O+].C[Si](C)(Cl)CBr
  CC(C)=[O+][Si](C)(Cl)CBr   barrier 24 kcal/mol, ΔE = -41 kcal/mol

* * *

From CC#[O+].C[Si](C)(Cl)CC#N
  CC(=[OH+])N=C=C[Si](C)(C)Cl   barrier 35 kcal/mol, ΔE = +7 kcal/mol  (addition)

* * *

From CC#[O+].COC(=O)C[Si](C)(C)Cl
  COC(C)=O.C[Si](C)(Cl)CC#[O+]   barrier 4 kcal/mol, ΔE = -10 kcal/mol  (substitution at oxygen)

* * *

From CC#[O+].C[Si](C)(C)Cl
  C/C(Cl)=[O+]/[Si](C)(C)C   barrier 14 kcal/mol, ΔE = -9 kcal/mol
  CC(C)=[O+][Si](C)(C)Cl   barrier 25 kcal/mol, ΔE = -41 kcal/mol

* * *

From C[Si](C)(Cl)CCCl.[BH4-]
  B.CC[Si](C)(C)Cl.[Cl-]   barrier 20 kcal/mol, ΔE = -8 kcal/mol  (loss of chloride)

* * *

From C[Si](C)(Cl)CC1CO1.[Br-]
  C=CC[O-].C[Si](C)(Cl)Br   barrier 36 kcal/mol, ΔE = +18 kcal/mol
  C[Si]1(C)C=CCO1.Cl.[Br-]   barrier 49 kcal/mol, ΔE = -13 kcal/mol  (loss of hydrogen chloride)

* * *

From C[Si](C)(Cl)Cc1ccco1.[Br-]
  C[Si](C)(Br)Cc1ccco1.[Cl-]   barrier 16 kcal/mol, ΔE = +7 kcal/mol  (substitution at silicon)